Easiest reactions found, calculated (gas phase, no zero-point energy; relative to separate molecules; products apart, ions in contact; closed-shell steps only)

OC1=C(CF)COC1

| product | barrier (eV) | reaction energy (eV) | kind |
|---|---|---|---|
| C=C1COCC1=O.F | 1.32 ± 0.03 | 0.09 ± 0.02 | loss of hydrogen fluoride |
| Oc1cocc1CF.[H][H] | 2.49 ± 0.03 | 0.91 ± 0.03 | loss of hydrogen |
| C=C(O)C(C=O)CF | 2.91 ± 0.09 | -0.09 ± 0.02 |  |
| COCC(=C=O)CF | 3.83 ± 0.02 | 0.51 ± 0.02 |  |

B.N#Cc1ccco1

| product | barrier (eV) | reaction energy (eV) | kind |
|---|---|---|---|
| BC1C=C(C#N)OC1 | 0.11 ± 0.02 | -0.58 ± 0.02 | addition |
| BC1CC=C(C#N)O1 | 0.16 ± 0.02 | -0.57 ± 0.02 | addition |
| B[C@H]1C=C[C@H](C#N)O1 | 1.29 ± 0.02 | -0.37 ± 0.02 | addition |
| BC1C=COC1=C=N | 2.20 ± 0.02 | 0.65 ± 0.03 | addition |

CBC.N#Cc1ccccc1

| product | barrier (eV) | reaction energy (eV) | kind |
|---|---|---|---|
| CB(C)N=C=C1C=CC=CC1 | 1.81 ± 0.04 | -0.08 ± 0.03 | addition |
| CB(C)C1C=CCC(C#N)=C1 | 1.81 ± 0.03 | -0.02 ± 0.03 | addition |
| CB(C)C1C=CCC=C1C#N | 1.82 ± 0.03 | -0.03 ± 0.03 | addition |
| CB(C)C1C=CC=CC1=C=N | 2.61 ± 0.04 | 1.01 ± 0.03 | addition |
| CBCC1C=CCC(C#N)=C1 | 2.85 ± 0.03 | 0.53 ± 0.03 | addition |
| CBCC1C=CC=CC1=C=N | 3.26 ± 0.03 | 1.56 ± 0.03 | addition |

N#CC1CC1.Oc1ccccc1

| product | barrier (eV) | reaction energy (eV) | kind |
|---|---|---|---|
| N=C(C1CC1)C1C=CC=CC1=O | 1.38 ± 0.04 | 0.57 ± 0.04 | addition |
| OC1=CC(N=C=C2CC2)CC=C1 | 3.08 ± 0.04 | 2.20 ± 0.04 | addition |
| N#CC1([C@@H]2C=C[C@@H](O)C=C2)CC1 | 3.55 ± 0.04 | 0.58 ± 0.04 | addition |

CCC#N.N

| product | barrier (eV) | reaction energy (eV) | kind |
|---|---|---|---|
| CCC(=N)N | 2.50 ± 0.02 | -0.34 ± 0.02 | addition |
| CCN.[C-]#[NH+] | 4.03 ± 0.02 | 1.39 ± 0.02 |  |
| CC[C]NN | 4.11 ± 0.02 | 2.75 ± 0.02 | addition |
| CC.[C-]#[N+]N | 5.28 ± 0.02 | 2.40 ± 0.02 |  |

C[C@H]1OBC[C@@H](C=O)C1=O

| product | barrier (eV) | reaction energy (eV) | kind |
|---|---|---|---|
| C=CC(=O)C(C=O)CBO | 3.01 ± 0.03 | 0.34 ± 0.03 |  |
| C/C=C(\O)C(C=O)CB=O | 4.48 ± 0.09 | -0.16 ± 0.03 |  |

C[C@H](S)/C(=C(/N)O)[C@](C)(N)S

| product | barrier (eV) | reaction energy (eV) | kind |
|---|---|---|---|
| C/C(N)=C(/C(=N)O)C(C)S.S | 1.14 ± 0.03 | -0.03 ± 0.03 | loss of hydrogen sulfide |
| C[C@H](S)/C(=C(/N)O)[C@](C)([NH3+])[S-] | 1.20 ± 0.03 | 0.32 ± 0.03 | [1,3] hydrogen shift |
| C[C@H](S)[C@@H](C(=N)O)[C@](C)([NH3+])[S-] | 1.52 ± 0.03 | 0.00 ± 0.03 |  |
| C[C@H](S)[C@@H](C(=N)O)[C@](C)(N)S | 1.68 ± 0.03 | -0.42 ± 0.03 |  |

N#Cc1ccc(C#N)cc1.NN

| product | barrier (eV) | reaction energy (eV) | kind |
|---|---|---|---|
| N#Cc1ccc(C(=N)NN)cc1 | 2.06 ± 0.04 | -0.79 ± 0.04 | addition |
| N#CC1=CCC(C#N)(NN)C=C1 | 2.73 ± 0.04 | 0.64 ± 0.04 | addition |

C=[N+](C)CCC(C)=O

| product | barrier (eV) | reaction energy (eV) | kind |
|---|---|---|---|
| C=[N+]1CCC(C)OC1 | 1.58 ± 0.02 | 0.23 ± 0.02 |  |
| CC1CC=[N+](C)CO1 | 2.09 ± 0.02 | -0.09 ± 0.02 |  |
| C=NC.CC1=[O+]CC1 | 2.16 ± 0.02 | 2.09 ± 0.02 |  |
| C[N+]1=CCC(C)(O)C1 | 2.58 ± 0.03 | -0.51 ± 0.02 |  |
| C=[N+](C)C/C=C(/C)O | 3.10 ± 0.02 | 0.26 ± 0.02 | [1,3] hydrogen shift |
| C=NCC/C(C)=[O+]\C | 3.14 ± 0.02 | 1.23 ± 0.02 | [1,5] shift of a group |
| C=[N+](C)C1(C)CCO1 | 3.34 ± 0.03 | 0.88 ± 0.02 |  |

Cc1ccc(C#N)cc1.O

| product | barrier (eV) | reaction energy (eV) | kind |
|---|---|---|---|
| Cc1ccc(C(=N)O)cc1 | 2.41 ± 0.03 | -0.39 ± 0.03 | addition |
| CC1(O)C=CC(C#N)=CC1 | 2.97 ± 0.03 | 0.87 ± 0.03 | addition |
| C[C@@]1(O)C=C[C@@H](C#N)C=C1 | 2.98 ± 0.03 | 1.16 ± 0.03 | addition |
| CC1=CC=C(C#N)CC1O | 3.11 ± 0.03 | 0.81 ± 0.03 | addition |
| CC1=CC(O)C(=C=N)C=C1 | 3.56 ± 0.03 | 1.86 ± 0.03 | addition |

CC(C)C(C)(N)C1(C)CC1

| product | barrier (eV) | reaction energy (eV) | kind |
|---|---|---|---|
| CC(=N)C1(C)CC1.CCC | 4.10 ± 0.03 | 0.59 ± 0.03 |  |

CC(C)(C)C#N.O

| product | barrier (eV) | reaction energy (eV) | kind |
|---|---|---|---|
| CC(C)(C)C(=N)O | 2.39 ± 0.02 | -0.35 ± 0.02 | addition |
| CC(C)(C)/C=N/O | 4.01 ± 0.02 | 1.42 ± 0.02 | addition |